Computed reactant, transition state and product (gas phase, no zero-point energy; machine-learned potential, ±0.6 kcal/mol)

O=C1NC(C(=S)Br)=C1O → O=C1N/C(=C(/S)Br)C1=O ([1,5] hydrogen shift)

Reactant (Å):
O -1.1 -0.4 2.7
C -0.7 -0.3 1.6
N -0.3 -1.3 0.6
C 0.1 -0.2 -0.3
C 0.6 -0.2 -1.6
S 0.8 1.2 -2.4
Br 1.2 -1.9 -2.3
C -0.4 0.7 0.5
O -0.6 2.0 0.4
H 0.5 -1.9 1.0
H -0.3 2.3 -0.5

Transition state (Å), 7.2 kcal/mol above it:
O -1.1 -0.3 2.8
C -0.7 -0.3 1.6
N -0.3 -1.3 0.7
C 0.1 -0.3 -0.2
C 0.6 -0.2 -1.5
S 0.7 1.3 -2.2
Br 1.3 -1.7 -2.4
C -0.4 0.8 0.5
O -0.5 2.0 0.2
H 0.4 -2.0 1.1
H -0.1 2.0 -0.9

Product (Å), at -10.7 kcal/mol:
O -1.1 -0.5 2.8
C -0.7 -0.3 1.7
N -0.1 -1.2 0.8
C 0.1 -0.2 -0.2
C 0.6 -0.1 -1.4
S 0.7 1.3 -2.4
Br 1.3 -1.7 -2.2
C -0.5 0.8 0.7
O -0.7 2.0 0.7
H 0.1 -2.2 0.8
H 0.2 2.1 -1.5

Changing bonds at start, saddle and product (Å; atoms numbered as listed): O9-H11 0.98, 1.22, 2.41; S6-H11 2.43, 1.66, 1.34


C=C1[C@@H](C)NC[C@H]1Cl → C=C1C=CNC1C.Cl (loss of hydrogen chloride)

Reactant (Å):
C 0.8 2.1 0.4
C 0.0 1.0 0.0
C -1.3 0.7 0.5
Cl -1.7 1.2 2.2
C -1.4 -0.8 0.3
N -0.7 -1.0 -0.9
C 0.5 -0.1 -0.9
C 1.7 -0.9 -0.3
H 0.4 2.8 1.1
H 1.8 2.2 -0.0
H -2.1 1.2 -0.1
H -2.4 -1.2 0.3
H -0.9 -1.3 1.2
H -0.5 -1.9 -1.1
H 0.7 0.2 -1.9
H 2.6 -0.2 -0.2
H 2.0 -1.7 -0.9
H 1.5 -1.2 0.7

Transition state (Å), 50.3 kcal/mol above it:
C 0.4 2.3 -0.1
C -0.0 1.0 -0.2
C -1.3 0.6 0.3
Cl -0.7 -0.4 2.8
C -1.5 -0.7 -0.1
N -0.6 -1.1 -1.0
C 0.6 -0.2 -0.9
C 1.7 -0.8 -0.0
H -0.1 3.0 0.4
H 1.3 2.6 -0.6
H -2.0 1.2 0.9
H -2.6 -1.1 -0.2
H -1.3 -1.0 1.1
H -0.3 -2.1 -0.9
H 1.0 0.1 -1.9
H 2.5 -0.0 0.1
H 2.1 -1.7 -0.5
H 1.4 -1.0 1.0

Product (Å), at 2.9 kcal/mol:
C 0.5 2.3 -0.2
C -0.1 1.1 -0.3
C -1.4 0.6 0.2
Cl -0.6 -1.1 3.2
C -1.6 -0.6 -0.3
N -0.6 -1.1 -1.1
C 0.6 -0.1 -1.0
C 1.7 -0.7 -0.1
H -0.0 3.1 0.3
H 1.5 2.5 -0.6
H -2.1 1.3 0.7
H -2.5 -1.2 -0.1
H -0.9 -0.5 2.1
H -0.4 -2.1 -1.0
H 0.9 0.1 -2.0
H 2.5 0.0 -0.0
H 2.1 -1.6 -0.6
H 1.3 -1.0 0.9

Changing bonds at start, saddle and product (Å; atoms numbered as listed): C3-Cl4 1.78, 2.71, 3.54; C5-H13 1.10, 1.20, 2.43; Cl4-H13 2.81, 1.95, 1.29


NC1(C(=S)CBr)CO1 → N=C(CO)C(=S)CBr

Reactant (Å):
N 1.1 0.9 -1.5
C 0.2 0.5 -0.5
C 0.8 -0.4 0.6
S 2.3 -0.6 0.8
C -0.2 -1.0 1.5
Br -0.9 -2.7 0.8
C -1.2 0.5 -0.9
O -0.7 1.5 0.0
H 2.0 1.2 -1.1
H 0.7 1.6 -2.1
H -1.1 -0.4 1.7
H 0.2 -1.2 2.5
H -1.5 0.8 -1.8
H -1.9 -0.3 -0.4

Transition state (Å), 33.0 kcal/mol above it:
N 1.0 1.4 -0.9
C 0.3 0.4 -0.5
C 0.8 -0.6 0.4
S 2.4 -1.0 0.3
C -0.1 -1.1 1.5
Br -0.9 -2.7 0.7
C -1.2 0.5 -0.9
O -1.5 1.8 -0.7
H 2.0 1.5 -0.6
H 0.5 2.1 -1.4
H -0.9 -0.4 1.7
H 0.5 -1.4 2.3
H -1.2 0.1 -2.0
H -1.8 -0.2 -0.3

Product (Å), at -13.1 kcal/mol:
N 1.1 1.1 -1.3
C 0.4 0.5 -0.4
C 0.9 -0.5 0.5
S 2.5 -0.6 0.8
C -0.0 -1.5 1.1
Br -0.6 -2.7 -0.2
C -1.1 0.9 -0.3
O -1.4 1.9 -1.2
H 2.1 0.8 -1.3
H -0.6 2.1 -1.7
H -0.9 -1.0 1.5
H 0.4 -2.1 1.9
H -1.7 0.0 -0.5
H -1.3 1.2 0.7

Changing bonds at start, saddle and product (Å; atoms numbered as listed): N1-H10 1.01, 1.02, 1.99; C2-O8 1.47, 2.26, 2.40; O8-H10 2.58, 2.14, 0.97